Calculated reactions (gas phase, electronic energies; relative to separate molecules; from a machine-learned potential)

C1SC1C([CH3:1])=[O:2].CN(C)[CH:4]=[CH2:3]>>CN(C)[C@@H:4]([O:2]C([C@@H]1CS1)=[CH2:1])[CH3:3]
broken C1–H5; formed O2–C4, H5–C3
barrier 1.32 ± 0.03 eV; ΔE -0.18 ± 0.03 eV

CC([CH:1]1CS1)=[O:2].CN(C)[CH:4]=[CH2:3]>>C/C(=[C:1]1/CS1)[O:2][CH:4](N(C)C)[CH3:3]
broken C1–H5; formed O2–C4, H5–C3
barrier 1.52 ± 0.03 eV; ΔE 0.21 ± 0.03 eV

C=CN(C)[CH3:3].CC(=O)[CH:2]1C[S:1]1>>C=CN(C)[CH2:3][S:1]C[CH2:2]C(C)=O
broken S1–C2, C3–H4; formed S1–C3, C2–H4
barrier 2.70 ± 0.09 eV; ΔE -0.86 ± 0.03 eV

---

C([CH:2]1C[S:1]1)=[CH2:3].CN(C)[CH:5]=[CH2:4]>>CN(C)[CH:5]1[CH2:3]C=[CH:2]C[S:1][CH2:4]1
broken S1–C2; formed S1–C4, C3–C5
barrier 1.74 ± 0.09 eV; ΔE -1.33 ± 0.03 eV